Easiest reactions found, calculated (gas phase, no zero-point energy; relative to separate molecules)

{"reactant": "ClC1NC=CO1.PC1=CS1", "reactions_kj_mol": [{"product": "PC12[CH-][S+]1C1NC(Cl)OC12", "barrier": 51, "reaction_energy": -23, "error": 3, "type": "[2+2] cycloaddition"}, {"product": "P[C-]1C2C3NC(Cl)OC3[S+]12", "barrier": 71, "reaction_energy": -19, "error": 3, "type": "[2+2] cycloaddition"}, {"product": "P=C1S[C@@H]1[C@H]1CN[C@H](Cl)O1", "barrier": 114, "reaction_energy": -218, "error": 3, "type": "addition"}]}
{"reactant": "S=C1OCC2(CS2)O1", "reactions_kj_mol": [{"product": "S=C1OC/C(=C\\S)O1", "barrier": 198, "reaction_energy": -3, "error": 9}, {"product": "S=C1OC/C(=C/S)O1", "barrier": 219, "reaction_energy": -4, "error": 9}, {"product": "O=C1OC[C-]2C[S+]2S1", "barrier": 220, "reaction_energy": 176, "error": 3, "type": "[2,3] sigmatropic shift"}, {"product": "S=c1occ(CS)o1", "barrier": 227, "reaction_energy": -12, "error": 2}, {"product": "O=C1COC(=S)SC1", "barrier": 231, "reaction_energy": -35, "error": 2}, {"product": "O=C1OCC(=S)CS1", "barrier": 243, "reaction_energy": -60, "error": 3}]}
{"reactant": "C=C([SiH3])C1CN1", "reactions_kj_mol": [{"product": "C=C=CCN[SiH3]", "barrier": 179, "reaction_energy": -38, "error": 2}, {"product": "C=C([SiH3])CC=N", "barrier": 236, "reaction_energy": -59, "error": 9}, {"product": "C/C([SiH3])=C\\C=N", "barrier": 237, "reaction_energy": -75, "error": 9}, {"product": "C1N[C@@H]1[C@H]1C[SiH2]1", "barrier": 301, "reaction_energy": 41, "error": 9}, {"product": "C=NCC(=C)[SiH3]", "barrier": 309, "reaction_energy": -28, "error": 2}, {"product": "C=CC(=C)[SiH2]N", "barrier": 314, "reaction_energy": -169, "error": 3}]}